Isomers, calculated energies in eV (gas phase, no zero-point energy; best shapes found; from a machine-learned potential, ±0.03 eV)

C[C@H]1NC[C@@H](S)[C@@H]1F  0.00
C/C=N/CC(S)CF  0.40
CC(CF)NCC=S  0.86
CN[C@H](C)[C@@H](F)C=S  0.87

C[Se]C1CCOC1=O  0.00
C[Se]C/C=C\C(=O)O  0.19
C=CC([Se]C)C(=O)O  0.39
C=CC([Se]C)=C(O)O  1.02

COC1(C)PNC1=O  0.00
COC1(C)[PH]2=NC21O  0.56
COC(C)(C=O)P=N  0.88
CO[C@]1(C)P2N[C@@]21O  1.82

C/C(CC#N)=[NH+]\O  0.00
C/C(CC#[NH+])=N\O  0.60
C/C(CC#N)=N\[OH2+]  1.24

C[C@H]1S[C@]1(Cl)CO  0.00
C=CC(S)(Cl)CO  0.33
C[C@H]1OC[C@]1(S)Cl  0.62
C[C@H]1OC[C@@]1(S)Cl  0.65

CC(=O)C1(C)CCCS1  0.00
C=C(CCCS)C(C)=O  0.79
CC(=O)/C(C)=C\CCS  0.81
C=CCC(C)(S)C(C)=O  0.86
C/C(O)=C(\C)CCC=S  1.30

C=C1CNC(=O)NC1F  0.00
O=C1NCC(=CF)CN1  0.35
C=C1CN=C(N)OC1F  0.78
C=C1CNC(=N)OC1F  1.01
C=C(C=O)CNC(=N)F  1.03
C[C@]12CN1C(=N)O[C@@H]2F  1.41
C=C(CNC#N)C(O)F  1.43
C[C@]12CN1C(=N)O[C@H]2F  1.47
C=C(CN=C=N)C(O)F  1.54
C=C(CN)C(F)OC#N  2.04

O=C[C@H]1C[C@H]1CCl  0.00
O/C=C\C=C/CCl  0.09
O/C=C\C/C=C\Cl  0.18
O/C=C\C/C=C/Cl  0.25

C/C(C#N)=N\C(C)(Cl)Cl  0.00
CN=C=C(Cl)/N=C(\C)Cl  1.30
C=N[C]/C=N/C(C)(Cl)Cl  2.04
CN=C=C=NC(C)(Cl)Cl  2.09

NO[C@@H]1O[C@H](Cl)O[C@H]1N  0.00
N=C[C@H](ON)O[C@@H](O)Cl  0.66
NOCCNOC(=O)Cl  1.48
NO[C@H]1CNO[C@@H](Cl)O1  1.87